Addition: 5 computed examples (gas phase, electronic energies; relative to separate molecules; ±0.7 kcal/mol)

barrier, reaction energy in kcal/mol
CCO[SiH2]O.N=C([C]O)NN>>CCO[SiH2]OC(O)C(=N)NN  13  -59
C=C(N)[SiH2]C.NCN=C=O>>C[SiH2]C(=N)C/C(O)=N\CN  21  -5
CCNNC.N#COC=O>>CCN(NC)C(O)OC#N  25  -15
CNSCS.NC(=O)ONO>>CNSCSC(N)(O)ONO  34  10
CC1(O)C=CN1.O/C=C/P>>C[C@@]1(O)N=C[C@H]1[C@H](O)CP  37  -27